Calculated reactions, lowest barriers found (gas phase, electronic energies; reactants and products apart; closed-shell steps only)

product, barrier, reaction energy (kcal/mol)

# CCC1=C(CCl)OO1
CCC(=O)C(=O)CCl	13.5 ± 2.1	-85.9 ± 0.6  (ring opening)
C=C1OO/C1=C/C.Cl	41.0 ± 0.6	12.1 ± 0.6  (loss of hydrogen chloride)
C=C(OCl)C(=O)CC	43.9 ± 2.1	-37.1 ± 0.6


# C=C1OCC(Br)=CS1
C=C(Br)C=S.C=C=O	39.4 ± 0.6	20.9 ± 0.6  (retro-[4+2] cycloaddition)
BrC1=CC2(CS2)OC1	59.0 ± 2.1	-1.9 ± 0.6
C[C@@]12OC=C(Br)[C@@H]1S2	73.5 ± 0.6	-6.5 ± 0.6
O=C1CCC(Br)=CS1	76.0 ± 2.1	-29.2 ± 0.6  ([1,3] shift of a group)
C#CS/C=C(/Br)CO	79.2 ± 0.6	30.0 ± 0.6
Br.C=C1OC=C=CS1	86.6 ± 0.6	51.5 ± 0.6  (loss of hydrogen bromide)


# COC#CC(C)C
CC(=C=O)C(C)C	54.6 ± 2.0	-40.3 ± 0.3  ([1,3] shift of a group)
CO[C]C=C(C)C	67.2 ± 0.4	11.9 ± 0.3  ([1,2] hydrogen shift)
CCCC#COC	128.3 ± 0.3	0.8 ± 0.3


# O=CC1=CNC1
C=C(C=N)C=O	28.4 ± 0.4	-16.6 ± 0.4  (ring opening)
C1=C2CNC2O1	54.8 ± 0.4	50.4 ± 0.4  (ring closure (ring of 4))
O/C=C1/C=[NH+][CH-]1	60.8 ± 0.4	43.5 ± 0.5  ([1,4] hydrogen shift)
O/C=C1/C=NC1	77.7 ± 0.4	5.3 ± 0.4  ([1,5] hydrogen shift)


# CB(C)B(C)O.CCC(C)Cl
CBO.CCC(Cl)CB(C)C	28.7 ± 0.8	-9.8 ± 0.8


# CC1=CC(O)C(C)=C1C
CC1=C(C)C(C)=C(O)C1	33.1 ± 0.4	-4.6 ± 0.4  ([1,5] hydrogen shift)
CC1=C(C)C(C)(O)C=C1	49.0 ± 0.4	-0.3 ± 0.4  ([1,5] shift of a group)
CC1=C(C)[C@@H]2O[C@@H]2[C@H]1C	69.0 ± 0.5	13.9 ± 0.4
CC1=C[C@@H]2O[C@]2(C)[C@H]1C	75.9 ± 0.4	12.4 ± 0.4


# O[C@@H](F)[C@@H]1C=CCN=C1
C1=CCNC=C1.O=CF	42.0 ± 0.6	9.6 ± 0.6
F.O=CC1C=CCN=C1	46.6 ± 0.6	12.1 ± 0.6  (loss of hydrogen fluoride)
F.O/C=C1/C=CCN=C1	55.4 ± 0.6	11.1 ± 0.7  (loss of hydrogen fluoride)
O[C@@H](F)[C@@H]1[C@H]2CC=N[C@H]21	63.8 ± 0.6	7.2 ± 0.6
O[C@@H](F)C1=C[C@H]2CN2C1	64.5 ± 0.6	19.9 ± 0.6
OCF.c1ccncc1	69.6 ± 0.6	-3.4 ± 0.7
F[C@@H]1O[C@@H]2CN=C[C@H]1C2	75.3 ± 0.6	-4.5 ± 0.6
C1=CCN=CC1.O=CF	86.5 ± 0.6	9.0 ± 0.6


# ClC12CC=CN1CC2
C1=CN2CCC2=C1.Cl	22.6 ± 0.6	8.2 ± 0.6  (loss of hydrogen chloride)


# C[SiH2]C(=N)P(Br)CN
C=N.C[SiH2]/C(N)=P/Br	33.9 ± 0.6	14.6 ± 0.6
C[SiH]1NCP(Br)C1=N.[H][H]	47.2 ± 0.6	0.2 ± 0.6  (loss of hydrogen)
C=N.C[SiH2]C(=N)PBr	55.5 ± 0.6	29.0 ± 0.6


# CC[C@@H](OP)[C@@]1(C)CCCO1
C=C(CCCO)C(CC)OP	71.0 ± 0.8	15.5 ± 0.8
CCC(=O)C1(C)CCCO1.P	80.0 ± 0.8	14.9 ± 0.8
CC1=CCCO1.CCCOP	109.9 ± 0.8	22.3 ± 0.8
C=C(OCCC)C(CC)OP	110.3 ± 0.8	16.5 ± 0.8
CCCO/C(C)=C(/CC)OP	118.2 ± 0.8	18.8 ± 0.8


# CCS/C(=N\N)C(C)CC
CC.CCC(C)C(=S)N=N	64.7 ± 0.7	28.5 ± 0.7  (loss of ethane)


# C=NC(CF)N(C)C
C/N=C/CF.C=NC	40.4 ± 0.6	15.6 ± 0.6
CN(C)C/N=C/CF	54.6 ± 0.6	-1.1 ± 0.6  ([1,3] shift of a group)
C=NC(=C)N(C)C.F	65.3 ± 0.6	6.4 ± 0.6  (loss of hydrogen fluoride)
CN1CCNC1CF	88.8 ± 0.6	-14.0 ± 0.6
C/C=N\C(CF)NC	101.0 ± 0.6	-7.2 ± 0.6